Computed reactions and their energies (gas phase, no zero-point energy; products apart; closed-shell steps only; machine-learned potential, ±0.5 kcal/mol)

product, reaction energy (kcal/mol)

Reactions of Fc1ccc(C2CS2)cc1
Fc1ccc(CC=S)cc1	2.8
C=C(S)c1ccc(F)cc1	0.8
FC1=CC/C(=C\C=S)C=C1	25.9

* * *

Reactions of COc1ccc(C2CS2)cc1
COc1ccc(/C=C/S)cc1	0.8
COc1ccc(CC=S)cc1	2.7
C=C(S)c1ccc(OC)cc1	0.6
COC1=CC/C(=C\C=S)C=C1	24.0
CO[C@H]1C=C[C@@]2(C=C1)[C@@H]1S[C@@H]12	62.9

* * *

Reactions of CN(C)C1CS1
CN(C)CC=S	5.8
CN(C)/C=C/S	0.9
C=C(S)N(C)C	1.5
C/N=C/CSC	-6.8
C=CS.C=NC	21.5

* * *

Reactions of CS(=O)(=O)C1CS1
CS(=O)(=O)/C=C\S	1.8
C=C(S)S(C)(=O)=O	1.5
CS(=O)(O)=C1CS1	51.3  ([1,3] hydrogen shift)
CS(=O)(=O)CC=S	1.1
C=S(=O)(O)C1CS1	45.6  ([1,3] hydrogen shift)